Calculated reaction energies (gas phase, no zero-point energy; reactants and products apart; from a machine-learned potential)

{
  "reactant": "CC1(N=N)C=NCCO1",
  "reactions_kcal_mol": [
    {
      "product": "CC1=CNCCO1.N#N",
      "reaction_energy": -50.8,
      "error": 0.6,
      "type": "loss of nitrogen"
    },
    {
      "product": "CC(/C=N\\CC=O)=N/N",
      "reaction_energy": -0.1,
      "error": 0.7
    },
    {
      "product": "CC1(N[NH-])C=[N+]=CCO1",
      "reaction_energy": 40.5,
      "error": 2.1,
      "type": "[1,5] hydrogen shift"
    },
    {
      "product": "C=C/N=C\\C(C)(O)N=N",
      "reaction_energy": 10.1,
      "error": 0.6
    }
  ]
}

---

{
  "reactant": "CN(O)CN=N.S=C1C=NC2=CC2=N1",
  "reactions_kcal_mol": [
    {
      "product": "CN(CN=N)OC12C=C1N=CC(=S)N2",
      "reaction_energy": -36.5,
      "error": 1.0,
      "type": "addition"
    },
    {
      "product": "[C-]#[N+]C1C(=S)N=C=CNN1CN(C)O",
      "reaction_energy": -24.1,
      "error": 1.0
    }
  ]
}

---

{
  "reactant": "CCC(C#CN=C=O)OC",
  "reactions_kcal_mol": [
    {
      "product": "C=O.CCC=C=CN=C=O",
      "reaction_energy": 5.8,
      "error": 0.7,
      "type": "loss of formaldehyde"
    },
    {
      "product": "C=C.COC=C=CN=C=O",
      "reaction_energy": 21.7,
      "error": 0.7,
      "type": "loss of ethylene"
    },
    {
      "product": "CCC=C=C=NC(=O)OC",
      "reaction_energy": -1.9,
      "error": 0.7,
      "type": "[1,5] shift of a group"
    },
    {
      "product": "C#CN=C=O.C/C=C/OC",
      "reaction_energy": 23.6,
      "error": 0.7
    },
    {
      "product": "CCC1C=C=NC(=O)CO1",
      "reaction_energy": -2.7,
      "error": 0.7
    },
    {
      "product": "COC1C=C=NC(=O)CC1",
      "reaction_energy": -3.0,
      "error": 0.7
    },
    {
      "product": "C.CCC(=O)C#CN=C=O",
      "reaction_energy": -4.4,
      "error": 0.7,
      "type": "loss of methane"
    }
  ]
}